Lowest calculated barriers found (gas phase, electronic energies; reactants and products apart; closed-shell steps only; from a machine-learned potential)

**CC1(N)C=C1O.NOC(=O)CO**
1. C[C@@]1(N)C(=O)[C@H]1O[C@@H](CO)ON; ΔE -2.6 ± 0.8 kcal/mol, activation energy 66.3 ± 0.9 kcal/mol  (addition)
2. C[C@@]1(N)[C@H](O)[C@H]1NOC(=O)CO; ΔE -40.6 ± 0.8 kcal/mol, activation energy 76.6 ± 0.8 kcal/mol  (addition)


**C=NNSN(C)N**
1. CN1NCNNS1; ΔE -1.5 ± 0.5 kcal/mol, activation energy 60.3 ± 0.5 kcal/mol
2. C/N=N/SN(C)N; ΔE -0.9 ± 0.5 kcal/mol, activation energy 69.3 ± 0.5 kcal/mol  ([1,3] hydrogen shift)
3. C=NNSN=C.N; ΔE -6.7 ± 0.5 kcal/mol, activation energy 71.1 ± 0.5 kcal/mol  (loss of ammonia)


**CC#CS[C@@H](C)[C@H]1C[C@@H]1N**
1. C=C[C@H]1C[C@@H]1N.CC=C=S; ΔE 15.0 ± 0.7 kcal/mol, activation energy 42.0 ± 0.7 kcal/mol


**CC1=C(CO)CP1**
1. C=C(CO)C(C)=P; ΔE 4.1 ± 0.5 kcal/mol, activation energy 28.1 ± 0.5 kcal/mol  (ring opening)
2. CC1=PCC1CO; ΔE -2.5 ± 0.5 kcal/mol, activation energy 58.5 ± 0.5 kcal/mol
3. C=C1CPC1=C.O; ΔE 13.7 ± 0.5 kcal/mol, activation energy 69.2 ± 0.5 kcal/mol  (loss of water)
4. C=C1CP=C1C.O; ΔE 4.7 ± 0.5 kcal/mol, activation energy 70.9 ± 0.5 kcal/mol  (loss of water)
5. C[C@@H]1PC[C@]12CO2; ΔE 9.1 ± 0.5 kcal/mol, activation energy 73.6 ± 0.5 kcal/mol


**CSC(=O)/C=C(\C)CO**
1. C=C(/C=C(\O)SC)CO; ΔE 18.6 ± 0.6 kcal/mol, activation energy 37.0 ± 0.6 kcal/mol  ([1,5] hydrogen shift)
2. CSC1=CC(C)(CO)O1; ΔE 30.0 ± 0.6 kcal/mol, activation energy 54.1 ± 0.6 kcal/mol  (ring closure (ring of 4))
3. C=C(C=C=O)CO.CS; ΔE 34.9 ± 0.6 kcal/mol, activation energy 57.7 ± 0.6 kcal/mol  (loss of methanethiol)
4. C=S.CC(C=C=O)CO; ΔE 42.2 ± 0.6 kcal/mol, activation energy 58.7 ± 0.6 kcal/mol
5. CSC(=O)CC1(C)CO1; ΔE 10.1 ± 0.6 kcal/mol, activation energy 68.5 ± 0.6 kcal/mol
6. C/C=C\C(=O)SC.C=O; ΔE 21.3 ± 0.6 kcal/mol, activation energy 93.5 ± 0.6 kcal/mol  (loss of formaldehyde)


**C[C@@H](/N=C/[C@]1(C)CN1)ON**
1. C=[NH+][C-](C)/C=N/C(C)ON; ΔE 8.8 ± 0.7 kcal/mol, activation energy 39.4 ± 0.7 kcal/mol  (ring opening)
2. C[C@@H](N[C@H]1N2C[C@@]12C)ON; ΔE 20.3 ± 0.7 kcal/mol, activation energy 49.0 ± 0.8 kcal/mol
3. C/C=N/CC1(C)CN1.N=O; ΔE 31.9 ± 2.1 kcal/mol, activation energy 51.1 ± 0.7 kcal/mol


**CS[C@H]1[C@@H]2C=C[C@@H]21**
1. CSC1C=CC=C1; ΔE -46.0 ± 0.5 kcal/mol, activation energy 29.9 ± 2.2 kcal/mol  (ring opening)
2. C[S+]1C2=C[CH-]CC21; ΔE 10.0 ± 0.5 kcal/mol, activation energy 53.3 ± 0.5 kcal/mol
3. CS[C]C1C=CC1; ΔE 24.7 ± 0.5 kcal/mol, activation energy 63.5 ± 0.5 kcal/mol


**FC[C@H]1[C@@H]2C=C[C@@H]21**
1. FCC1C=CC=C1; ΔE -46.3 ± 0.5 kcal/mol, activation energy 29.0 ± 2.2 kcal/mol  (ring opening)
2. FC/C=C1\C=CC1; ΔE -18.5 ± 0.5 kcal/mol, activation energy 62.7 ± 2.1 kcal/mol
3. FCC1=CCC=C1; ΔE -47.3 ± 0.5 kcal/mol, activation energy 71.5 ± 0.5 kcal/mol
4. C=C1[C@H]2C=C[C@@H]12.F; ΔE 22.4 ± 0.5 kcal/mol, activation energy 73.0 ± 0.6 kcal/mol  (loss of hydrogen fluoride)
5. F/C=C/C1C=CC1; ΔE -16.7 ± 0.5 kcal/mol, activation energy 74.9 ± 0.5 kcal/mol